Easiest reactions found, calculated (gas phase, no zero-point energy; products apart; from a machine-learned potential, ±3 kJ/mol)

From CC(O)P(C)C(C)(C)S

| product | reaction energy (kJ/mol) | barrier (kJ/mol) |
|---|---|---|
| CC(O)[PH]1(C)SC1(C)C | 79 | 143 |
| CC(O)C(C)(C)P(C)S | -48 | 274 |
| C=C(C)P(C)C(C)O.S | 93 | 281 |
| C=CP(C)C(C)(C)S.O | 56 | 294 |
| C[C@@H](CS)P(C)[C@H](C)O | 21 | 381 |